Computed activation energies (gas phase, no zero-point energy; relative to separate molecules; ±0.8 kcal/mol)

reaction, barrier (kcal/mol)
CC1(C)C=CS1.CCOCO -> CCOCOC1CC(C)(C)S1 | 51.4